Calculated reactions (gas phase, electronic energies; closed-shell steps only; from a machine-learned potential)

From BCC(C)(N=C)NNC
  BC/C(C)=N/C.CN=N   activation energy 183 ± 3 kJ/mol
  B=C.C/N=C(/C)NNC   activation energy 262 ± 3 kJ/mol


From FC(F)(F)OCO[SiH2]C1CC1
  C=O.F[SiH2]C1CC1.O=C(F)F   activation energy 191 ± 3 kJ/mol
  C/C=C\[SiH2]OCOC(F)(F)F   activation energy 285 ± 9 kJ/mol
  C=CC[SiH2]OCOC(F)(F)F   activation energy 293 ± 9 kJ/mol
  O=COC(F)(F)F.[SiH3]C1CC1   activation energy 307 ± 3 kJ/mol


From CO[SiH2]c1ccc(F)cc1
  C[O+]=[SiH-].Fc1ccccc1   activation energy 311 ± 3 kJ/mol
  CO[SiH2]c1cccc(F)c1   activation energy 392 ± 3 kJ/mol
  CO[Si@@H]1[C@@H]2C=C(F)C=C[C@@H]21   activation energy 416 ± 3 kJ/mol
  CO[SiH2][C@]12[C@@H]3[C@H]1C(F)=C[C@@H]32   activation energy 433 ± 3 kJ/mol